Dissociation, calculated (gas phase, electronic energies; products in contact; closed-shell steps only)

(barrier, reaction energy; kcal/mol)
CNC(Cl)(Br)OCN>>C/[NH+]=C(\Cl)OCN.[Br-]  6.0 ± 0.6  5.2 ± 0.6
C=C=C(C)N(CC)SNC>>C=C=C(C)[N-]CC.C[NH+]=S  44.2 ± 2.1  36.2 ± 2.1
C#CC(N)(N)S>>C#CC(N)=[NH2+].[SH-]  27.6 ± 0.4  6.8 ± 0.4
CO/C([O-])=C\C(OC)[N+](=O)[O-]>>CO/C=C/C(=O)OC.O=N[O-]  1.3 ± 0.8  -12.8 ± 0.8
CC(N)(CN)C(=C=CS)N=N>>CC(N)(C#CC=[SH+])CN.[N-]=N  36.8 ± 2.2  33.0 ± 2.1
CC1=NC=C(ON)NCC1>>CC1=NC=C=[NH+]CC1.N[O-]  72.6 ± 2.1  63.4 ± 2.1